Calculated start, saddle point and product (electronic energies, gas phase; from a machine-learned potential, ±3 kJ/mol)

COC(=C=S)C(C)(C)C=O → COC1(C=S)C(=O)C1(C)C

20
reactant, positions in Å
C -1.467 -2.374 0.597
O -0.403 -1.434 0.623
C -0.587 -0.340 -0.175
C -1.651 -0.148 -0.937
S -2.879 0.148 -1.859
C 0.535 0.669 -0.077
C 0.497 1.377 1.272
C 1.876 -0.051 -0.289
C 0.403 1.665 -1.217
O 0.351 2.860 -1.073
H -1.180 -3.175 1.268
H -2.394 -1.913 0.937
H -1.608 -2.766 -0.412
H 0.571 0.645 2.075
H 1.328 2.075 1.351
H -0.428 1.939 1.385
H 1.910 -0.537 -1.265
H 2.693 0.666 -0.224
H 2.012 -0.811 0.477
H 0.397 1.213 -2.226

20
transition state, 135 kJ/mol above the reactant
C -2.045 -1.736 0.810
O -0.784 -1.050 0.797
C -0.496 -0.251 -0.232
C -1.155 -0.024 -1.423
S -2.581 -0.480 -2.152
C 0.790 0.539 -0.052
C 0.975 1.027 1.392
C 2.052 -0.139 -0.580
C 0.276 1.689 -0.812
O 0.306 2.819 -1.067
H -2.051 -2.293 1.741
H -2.864 -1.024 0.778
H -2.120 -2.404 -0.043
H 1.138 0.157 2.023
H 1.837 1.688 1.454
H 0.091 1.549 1.751
H 1.939 -0.406 -1.628
H 2.924 0.503 -0.460
H 2.207 -1.052 -0.006
H -0.465 0.598 -2.064

20
product, 63 kJ/mol relative to the reactant
C -2.571 -0.207 0.824
O -1.211 -0.646 0.823
C -0.500 -0.233 -0.286
C -0.669 -0.959 -1.545
S -1.645 -2.230 -1.777
C 0.965 0.328 0.066
C 1.389 0.201 1.511
C 2.073 0.105 -0.939
C -0.118 1.235 -0.278
O -0.542 2.347 -0.380
H -2.970 -0.473 1.799
H -2.624 0.873 0.686
H -3.140 -0.711 0.046
H 1.819 -0.785 1.680
H 2.146 0.954 1.728
H 0.552 0.332 2.190
H 1.789 0.375 -1.954
H 2.924 0.726 -0.662
H 2.387 -0.939 -0.931
H -0.076 -0.582 -2.374

Bond lengths, start to saddle to product (Å; atoms in order): C9–H20 1.11, 1.82, 2.77; C3–C9 2.47, 2.17, 1.52; C4–H20 2.78, 1.13, 1.09


C1=COC2(C1)CN2 → O/C=C\CC1=NC1

14
reactant, positions in Å
C 0.178 1.882 0.078
C -0.535 1.512 -0.982
O -0.790 0.164 -1.060
C -0.022 -0.437 -0.024
C 0.467 0.659 0.906
C -0.362 -1.820 0.303
N 0.888 -1.484 -0.439
H 0.466 2.890 0.315
H -0.957 2.095 -1.782
H 1.522 0.511 1.130
H -0.090 0.666 1.845
H -0.202 -2.197 1.303
H -1.177 -2.263 -0.251
H 0.740 -1.664 -1.426

14
transition state, 221 kJ/mol above the reactant
C 0.211 1.686 -0.119
C -0.462 1.284 -1.239
O -1.030 0.132 -1.349
C 0.312 -0.632 0.575
C 0.258 0.749 1.044
C -0.194 -1.987 0.457
N 0.793 -1.290 -0.443
H 0.722 2.636 -0.070
H -0.524 1.980 -2.082
H 1.179 0.908 1.616
H -0.572 0.838 1.748
H 0.235 -2.795 1.028
H -1.205 -2.092 0.088
H 0.403 -0.905 -1.340

14
product, 55 kJ/mol relative to the reactant
C 0.103 1.631 -0.208
C 0.014 1.499 -1.539
O -0.118 0.414 -2.325
C -0.009 -0.800 0.570
C 0.089 0.628 0.914
C -0.051 -2.186 0.998
N -0.135 -1.577 -0.409
H 0.197 2.654 0.126
H 0.049 2.398 -2.137
H 0.986 0.742 1.528
H -0.741 0.840 1.595
H 0.863 -2.715 1.230
H -0.968 -2.611 1.383
H -0.152 -0.407 -1.809

Bond lengths, start to saddle to product (Å; atoms in order): O3–C4 1.42, 2.47, 3.14; N7–H14 1.01, 1.05, 1.83; O3–H14 2.41, 1.77, 0.97